Calculated reactions, lowest barriers found (electronic energies, gas phase; reactants and products apart; closed-shell steps only)

Br.CS(=O)(=O)OCC(=O)O

| product | barrier (kJ/mol) | reaction energy (kJ/mol) |
|---|---|---|
| CS(=O)(=O)OCC(O)(O)Br | 86 ± 3 | 14 ± 3 |
| CS(=O)(=O)OCC(=O)Br.O | 123 ± 3 | 35 ± 3 |
| CBr.O=C(O)COS(=O)O | 283 ± 3 | 40 ± 3 |

* * *

CS(=O)(=O)OCCC#N

| product | barrier (kJ/mol) | reaction energy (kJ/mol) |
|---|---|---|
| C=CC#N.CS(=O)(=O)O | 182 ± 3 | 61 ± 3 |
| C=S(=O)(O)OCCC#N | 289 ± 3 | 203 ± 3 |
| CS(=O)(=O)OC1CC1=N | 380 ± 3 | 174 ± 3 |
| CS(=O)(=O)OCC=C=N | 386 ± 3 | 108 ± 3 |
| CS1(=O)=NC(=O)CCO1 | 429 ± 3 | 67 ± 3 |

* * *

C1CB2N=C2C1.N=C(Cl)CCCl

| product | barrier (kJ/mol) | reaction energy (kJ/mol) |
|---|---|---|
| N#CCCCBC(CCl)C(=N)Cl | 32 ± 4 | -314 ± 4 |

* * *

CC(=O)OCOS(C)(=O)=O

| product | barrier (kJ/mol) | reaction energy (kJ/mol) |
|---|---|---|
| C=O.CC(=O)OS(C)(=O)=O | 179 ± 3 | 91 ± 3 |
| C=S(=O)(O)OCOC(C)=O | 287 ± 3 | 196 ± 3 |
| C=C=O.CS(=O)(=O)OCO | 303 ± 3 | 146 ± 3 |

* * *

CS/C=C/B(O)O

| product | barrier (kJ/mol) | reaction energy (kJ/mol) |
|---|---|---|
| C=CSC.O=BO | 259 ± 2 | 115 ± 2 |
| CC(C=S)B(O)O | 316 ± 9 | -4 ± 2 |
| CSCC1OB1O | 331 ± 2 | 150 ± 2 |

* * *

F/C=C(\Br)C1=COC(F)N1

| product | barrier (kJ/mol) | reaction energy (kJ/mol) |
|---|---|---|
| F.F/C=C(\Br)c1cocn1 | 136 ± 3 | -21 ± 3 |
| F[C@H]1C(Br)=C2N[C@@H](F)O[C@@H]21 | 167 ± 3 | 74 ± 3 |
| O=CC(/N=C\F)=C(\Br)CF | 254 ± 3 | 20 ± 3 |
| O=CC1=C(Br)[C@H](F)[C@H](F)N1 | 263 ± 3 | -40 ± 3 |
| O=CC(/N=C\F)/C(Br)=C/F | 295 ± 3 | 39 ± 3 |

* * *

COCNCC(=O)O

| product | barrier (kJ/mol) | reaction energy (kJ/mol) |
|---|---|---|
| C=NCC(=O)O.CO | 259 ± 2 | 71 ± 2 |
| C=NCOC.O.[C-]#[O+] | 301 ± 2 | 148 ± 2 |
| C=C(O)O.COC=N | 308 ± 2 | 112 ± 2 |
| COCNC=C(O)O | 321 ± 2 | 114 ± 2 |
| CNCOC.O=C=O | 332 ± 2 | -19 ± 2 |
| COC(=O)CNCO | 347 ± 2 | 6 ± 2 |
| COCNC=C=O.O | 348 ± 2 | 171 ± 2 |

* * *

CC[Si]1(CF)COC=CN1

| product | barrier (kJ/mol) | reaction energy (kJ/mol) |
|---|---|---|
| CC[Si]1(F)CCOC=CN1 | 212 ± 3 | -246 ± 3 |
| C[CH-][Si]1(CF)NC=C[O+]1C | 393 ± 3 | 182 ± 3 |

* * *

C=C(O)C=S.CCC[SiH3]

| product | barrier (kJ/mol) | reaction energy (kJ/mol) |
|---|---|---|
| CCC[SiH2]S/C=C(\C)O | 113 ± 3 | -173 ± 3 |
| CCC[SiH2]C/C(O)=C\S | 118 ± 3 | -103 ± 3 |
| C[C@H](C[SiH3])[C@](C)(O)C=S | 161 ± 9 | -69 ± 3 |
| C=C(O)[CH-][SH+][SiH2]CCC | 161 ± 3 | 99 ± 3 |
| CCC([SiH3])S/C=C(\C)O | 192 ± 9 | -67 ± 3 |
| CCC[SiH2]S/C=C(/C)O | 192 ± 3 | -186 ± 3 |
| CC(C[SiH3])C/C(O)=C\S | 213 ± 3 | -69 ± 3 |
| CC(O)(C=S)CCC[SiH3] | 214 ± 9 | -68 ± 3 |
| CCC([SiH3])C/C(O)=C\S | 222 ± 3 | -57 ± 3 |
| CCCCC(O)([SiH3])C=S | 294 ± 3 | -57 ± 3 |

* * *

CCSC1OCNN=C1N

| product | barrier (kJ/mol) | reaction energy (kJ/mol) |
|---|---|---|
| C=N/N=C(/N)C(O)SCC | 192 ± 3 | 11 ± 3 |
| CCSC1=C(N)[N-][NH2+]CO1 | 211 ± 3 | 155 ± 3 |
| CCSC1OCNNC1=N | 223 ± 3 | 29 ± 3 |
| CCS.NC1=COCN=N1 | 237 ± 3 | 138 ± 3 |
| CCSC(OC=N)C(=N)N | 292 ± 9 | -72 ± 3 |
| CC[SH+][CH-]OCNN=C=N | 398 ± 3 | 377 ± 3 |
| CCSCOCNN=C=N | 452 ± 3 | 136 ± 3 |

* * *

CSC1(C)CON(C#N)SC1

| product | barrier (kJ/mol) | reaction energy (kJ/mol) |
|---|---|---|
| CSC1(C)CO[S+](N=C=[N-])C1 | 120 ± 9 | -99 ± 3 |
| CSC(C)(C=O)CSN=C=N | 187 ± 3 | -157 ± 3 |
| CSC(C)(C=S)CON=C=N | 240 ± 3 | 46 ± 3 |

* * *

C=[O+][O-].CS(=O)(=O)OCN

| product | barrier (kJ/mol) | reaction energy (kJ/mol) |
|---|---|---|
| CS1(=O)(OCN)OCOO1 | 46 ± 3 | -15 ± 3 |
| C=S(=O)(OCN)OCOO | 48 ± 3 | -4 ± 3 |